Calculated barriers (gas phase, electronic energies; relative to separate molecules; closed-shell steps only; from a machine-learned potential, ±3 kJ/mol)

C[C@@]12S[C@@H](C[C@@H]1N)N2Cl

| product | barrier (kJ/mol) | kind |
|---|---|---|
| C[C@]1(Cl)[C@@H](N)C[C@@H]2SN21 | 82 |  |
| C[C@]12SN1[C@H](Cl)C[C@@H]2N | 82 |  |
| CC1=[N+](Cl)[C@@H]([S-])C[C@@H]1N | 112 | ring opening |
| C[C@@]1([S-])[C@@H](N)CC=[N+]1Cl | 132 | ring opening |
| CC(=S)C(N)C/C=N/Cl | 136 |  |

* * *

CSC/C(C)=[O+]/[BH2-]/C(F)=N/SP

| product | barrier (kJ/mol) | kind |
|---|---|---|
| CSC/C(C)=[O+]/[BH2-]C(=N)F.P=S | 160 |  |

* * *

Br[C@@]12N[C@@H]1CO2.[SiH3]CC=S

| product | barrier (kJ/mol) | kind |
|---|---|---|
| [SiH3]CC([S-])[NH+]1C2COC21Br | 59 | addition |
| OCC1N=C1Br.[SiH3]C[C]S | 181 |  |

* * *

C/C=N/C(C)(O)NN

| product | barrier (kJ/mol) | kind |
|---|---|---|
| C/C=N/C(C)=N\N.O | 207 | loss of water |
| C/C=N/C(C)=O.NN | 311 |  |
| C.C/C=N/C(=O)NN | 316 | loss of methane |